Isomers by computed energy, kcal/mol (gas phase, electronic energies; best shapes found; from a machine-learned potential, ±0.6 kcal/mol)

isomer,energy
C/C=C(/C)C(F)(C=O)CC,0
C=C1[C@@H](C)[C@H](O)[C@]1(F)CC,8
C=C[C@@]1(C)[C@@H](O)[C@@]1(F)CC,18
C=C[C@@]1(C)[C@@H](O)[C@]1(F)CC,21

isomer,energy
CN(C=N)CCN=C=CO,0
CN1CC[N+](=C=C[O-])C1N,4
CN1CCN(C#CO)C1N,15
CN(C=N)CCNC#CO,16

isomer,energy
CC1=C(F)C(=O)OCO1,0
CC(=O)C1(F)COC1=O,3
C=C(O)C1(F)COC1=O,14
CC(=O)OCC(F)=C=O,16

isomer,energy
C/C=C1\NNC(C)C1=O,0
C/C=C1\NNC(C)=C1O,6
C=CC1=C(O)C(C)NN1,14
C/C=N/NC(=C=O)CC,21
CC[C@@]12NN1[C@@H](C)C2=O,25
C/C=C1\[NH2+]NC(C)=C1[O-],50
C/C=C1\N2N[C@@H](C)[C@]12O,55

isomer,energy
CC[Si@@]12CCO[Si@@H]1O2,0
C[Si@@]12CCO[Si@@H]1OC2,7
C=C[Si@@]1(C)CO[Si@H]1O,8
C[Si]1=CO[SiH2]OCC1,25
C=[Si]1CCO[SiH]1OC,31
C[Si]1(CC=O)CO[SiH2]1,40

isomer,energy
COC(O)(F)C(=O)Br,0
CO[C@@]1(F)O[C@]1(O)Br,29
CO[C@@]1(F)O[C@@]1(O)Br,30

isomer,energy
CC1(C)COC(C)(C)C1,0
CC1CCC(C)(C)CO1,4
CC(C)CC(C)(C)C=O,5
C=C(C)CC(C)(C)CO,16

isomer,energy
CCC1(CN)COC1=O,0
CCC1(CO)CNC1=O,0
CC[C@@]12CN[C@]1(O)OC2,28

isomer,energy
COC(C)(C=N)C(=O)C=O,0
CO[C@]1(C)C=NO[C@H]1C=O,19
CO[C@]1(C)[C@@H]2NO[C@H]1C2=O,48
CO/C(C)=C\ONC=C=O,56
CO/C(C)=C\NOC=C=O,58

isomer,energy
CCOC(=O)OC,0
COCCOC=O,21
COC1OCCO1,26